Substituent effects on [R]CS with hydroxyborane, computed (electronic energies, gas phase; relative to separate molecules; closed-shell steps only; lowest routes found; machine-learned potential, ±0.4 kcal/mol)

R = isopropyl: BO.CC(C)CS → CC(C)C.OBS

barrier, kcal/mol
BO.NCS → CN.OBS: 33.1
BO.CSCS → CSC.OBS: 50.1
BO.SCS → CS.OBS: 59.0
BO.CC(C)CS → CC(C)C.OBS: 62.8
BO.CS → C.OBS: 66.7